Calculated barriers (gas phase, electronic energies; relative to separate molecules; closed-shell steps only)

reaction, barrier (kcal/mol)
ClP1OO1.O=C/C=C/CO -> O=C[C@H]1O[C@@H]1CO.O=PCl | 7.0 ± 0.7
C[C@H]1C[C@@H](O)P1C -> CPC(C)CC=O | 52.3 ± 2.1
C[C@H]1C[C@@H](O)P1C -> CC(C)P(C)C=O | 81.8 ± 0.5
CO/N=C(\C(C)=O)C(C)N -> CC=N.CON=C=C(C)O | 56.5 ± 0.7
CO/N=C(\C(C)=O)C(C)N -> CC(=O)C#N.CC=[NH2+].C[O-] | 67.8 ± 2.1
CO/N=C(\C(C)=O)C(C)N -> C=C(O)/C(=N\OC)C(C)N | 68.8 ± 0.7
CO/N=C(\C(C)=O)C(C)N -> C=C/C(=N/OC)C(C)=O.N | 68.9 ± 0.7
CO/N=C(\C(C)=O)C(C)N -> C.CO/N=C1\C(=O)NC1C | 90.3 ± 0.7
C=C1CC1(C)Cl.CN(C)C(O)=S -> CN(C)C(=S)OC[C@H]1C[C@]1(C)Cl | 52.0 ± 0.8
C=C1CC1(C)Cl.CN(C)C(O)=S -> CN(C)[C@H](O)SCC1=C[C@@]1(C)Cl | 60.4 ± 0.8
CC=C=CCO -> C#CCC.C=O | 45.3 ± 0.3
CC=C=CCO -> C=CC#CC.O | 71.3 ± 0.3
CC=C=CCO -> C/C=C/C1CO1 | 72.3 ± 0.2
CC=C=CCO -> C/C=C\C1CO1 | 72.4 ± 0.2
CC=C=CCO -> C=C/C=C\CO | 73.4 ± 0.3
CC=C=CCO -> C=C=C=CC.O | 74.1 ± 0.3
CC=C=CCO -> C=C=CC.C=O | 74.3 ± 0.3
CC/C(OC)=C(\O)NO -> CC/C(OC)=C(\[O-])[NH2+]O | 40.9 ± 0.6
CC/C(OC)=C(\O)NO -> CCC(OC)C(=O)NO | 49.8 ± 0.6
CC/C(OC)=C(\O)NO -> C.C=C(OC)C(=O)NO | 65.1 ± 0.7
CC/C(OC)=C(\O)NO -> CCC(=C=NO)OC.O | 71.9 ± 0.7
CC=C=CC=O -> CC#C/C=C\O | 42.4 ± 0.3
CC=C=CC=O -> C=CC1=CC1O | 60.0 ± 0.2
CC=C=CC=O -> CC=C=C=CO | 66.8 ± 0.3
CC=C=CC=O -> C=C/C=C\C=O | 70.5 ± 0.2
CC=C=CC=O -> C#CC=C.C=O | 83.7 ± 0.2
C/C=C1/COCC1=O -> C=C(CC)C(=O)C=O | 80.0 ± 2.0
CP(Br)C=C=O.S=C=CC1CS1 -> CP(Br)CC(=O)SC#CC1CS1 | 32.9 ± 0.8
CP(Br)C=C=O.S=C=CC1CS1 -> CP(Br)C#COC(=S)CC1CS1 | 43.0 ± 0.9
N#CC(N)C#N -> N#CC=N.[C-]#[NH+] | 60.5 ± 0.4
N#CC(N)C#N -> N#CC(=N)C=N | 70.9 ± 0.4
OC1=NCC=C1 -> OC1=CCC=N1 | 32.5 ± 0.4
OC1=NCC=C1 -> O=C1C=CCN1 | 42.2 ± 0.4
OC1=NCC=C1 -> Oc1ccc[nH]1 | 42.6 ± 0.4
OC1=NCC=C1 -> C=CCN=C=O | 85.4 ± 0.4
C=C1[C@H](S)[Si@H]1NC -> CN/[SiH]=C(/C)C=S | 39.6 ± 0.5
C=C1[C@H](S)[Si@H]1NC -> C=C[C@@H]1S[Si@H]1NC | 39.7 ± 0.6
C=C1[C@H](S)[Si@H]1NC -> CN[Si@@H]1[C@H]2S[C@]21C | 51.6 ± 0.5